[1,5] hydrogen shift, calculated barrier and reaction energy (electronic energies, gas phase; closed-shell steps only)

(barrier, reaction energy; kcal/mol)
- CCC(S)OC(C)=N → CCC([S-])OC(C)=[NH2+]: 14.9 ± 0.6, +13.9 ± 0.6
- C=C(O)/C(ON)=C(/C)S → CC(=S)/C(ON)=C(\C)O: 16.3 ± 0.6, -7.5 ± 0.6
- OOC1=CCC=N1 → OOC1=NCC=C1: 24.2 ± 0.5, -10.1 ± 0.5
- C=CN(CS)C(=C=O)OCC → C/C=[N+](\C[S-])C(=C=O)OCC: 27.1 ± 0.8, +20.3 ± 0.8
- C/C(F)=C(/SN)C(=O)CCCl → C=C(F)/C(SN)=C(\O)CCCl: 30.0 ± 0.8, +7.1 ± 0.8
- CC1=CC=C=C1 → CC1=CC#CC1: 50.2 ± 2.0, +11.3 ± 2.0
- C=C=C(Br)C(CO)NCC → C#C[C-](Br)C(CO)[NH2+]CC: 50.8 ± 0.7, +44.0 ± 0.7
- C/C=N/N=C(\C)Br → C=C(Br)/N=N\CC: 57.0 ± 0.5, +25.1 ± 0.5
- C=C(Cl)C#CCC → CC=C=C=C(C)Cl: 68.8 ± 0.5, +5.8 ± 0.5
- C=C/N=N/[C@H](C)[C@H](C)O → C/C=N/N=C(/C)C(C)O: 91.3 ± 0.6, -12.1 ± 0.6